Calculated reactions, lowest barriers found (gas phase, electronic energies; products apart; closed-shell steps only)

Start: CSC1CCP1SC

| product | reaction energy (kJ/mol) | barrier (kJ/mol) | kind |
|---|---|---|---|
| CSP(SC)C1CC1 | -17 ± 2 | 292 ± 2 |  |
| CS.CSP1C=CC1 | 102 ± 2 | 296 ± 9 | loss of methanethiol |